Isomers, calculated energies in kJ/mol (electronic energies, gas phase; best shapes found)

C#CC(=O)C#CC#N < [C-]#[N+]C#CC(=O)C#C < N#CC1=C2C(=C=O)C12 < O=C1C2=C=C=NC=C12
0, 113 ± 2, 140 ± 2, 207 ± 2

---

C=C1CCCS1 < C=CC(=C)SC < CSC1=CCC1
0, 75 ± 2, 107 ± 2

---

CC1(F)CNSS1 < C=C(F)CNSS < CC(F)(S)CN=S
0, 70 ± 2, 140 ± 9

---

COB(C)/C(C)=C\C=S < C=C(CC=S)B(C)OC < COB(C)C(C)C=C=S < COB(C)C1(C)CC1=S < COB(C)SC1=C(C)C1
0, 23 ± 3, 32 ± 3, 64 ± 3, 68 ± 3

---

CC(=O)OC/C=C/c1ccco1 < CC(=O)OC/C=C\c1ccco1 < C=CC(OC(C)=O)c1ccco1 < C=CC1C=C/C(=C/OC(C)=O)O1 < C=C[C@@H]1OC(=C)O[C@@H]2C=CO[C@@H]12
0, 8 ± 2, 22 ± 2, 81 ± 2, 215 ± 2

---

O=C(O)C1COC1=O < O=C=C(CO)C(=O)O < O=C(O)C1=C(O)OC1
0, 31 ± 1, 90 ± 1